Isomers by computed energy, kJ/mol (gas phase, electronic energies; best shapes found; ±3 kJ/mol)

| isomer | energy |
|---|---|
| CCN(C=O)CNC(C)=O | 0 |
| CC1(O)CCN(CN)C1=O | 22 |
| CC(=O)CCN(C=O)CN | 62 |
| C=C(O)CCN(C=O)CN | 115 |

| isomer | energy |
|---|---|
| C=C(C(C)=N)C(C)=N | 0 |
| C=C(N)C(=C)C(C)=N | 9 |
| CC(=N)C1=C(N)CC1 | 25 |
| C=C1C(=N)CC1(C)N | 51 |
| CC(=N)C1(C)CC1=N | 90 |

| isomer | energy |
|---|---|
| CSC1(O)CCOCC1 | 0 |
| CCOCCC(=O)SC | 6 |
| C=CC(O)(CCO)SC | 67 |

| isomer | energy |
|---|---|
| N/C(=C\[C@@H](O)CO)[Si@H](O)F | 0 |
| N[C@@H]([C@H]1OC[C@@H]1O)[Si@H](O)F | 58 |
| N[C@H]([C@@H]1O[C@H]1CO)[Si@H](O)F | 78 |

| isomer | energy |
|---|---|
| CC(=O)n1ccc(=O)cc1 | 0 |
| C=C(O)n1ccc(=O)cc1 | 87 |
| CC(=O)N1C=C=C(O)C=C1 | 190 |
| CC(=O)[N+]1=CCC([O-])=C=C1 | 351 |

| isomer | energy |
|---|---|
| CN(C=O)CCO | 0 |
| CNCCOC=O | 29 |
| CN1CCOC1O | 39 |
| C/N=C/OCCO | 69 |

| isomer | energy |
|---|---|
| CCN1CCOC1=O | 0 |
| O=CN1CCC(O)C1 | 37 |
| CCN1COC(=O)C1 | 59 |
| CCN(C=O)CC=O | 68 |
| CCN(C=O)/C=C/O | 100 |

| isomer | energy |
|---|---|
| CC(=O)CN(C=O)CCN | 0 |
| NCCN(C=O)/C=C\CO | 67 |
| NCCN(C=O)CC1CO1 | 120 |

| isomer | energy |
|---|---|
| CC(=O)CN1CCOC1=O | 0 |
| CC1(O)CN(C=O)C=CO1 | 56 |
| CC(=O)CN(C=O)CC=O | 70 |
| C/C(O)=C/N(C=O)CC=O | 96 |
| CC(=O)CN(C=O)/C=C/O | 102 |
| C=C(O)CN(C=O)CC=O | 125 |
| C=C1CN(CC=O)C(O)O1 | 156 |

| isomer | energy |
|---|---|
| CC1NCOCC1(C)C | 0 |
| C=N[C@@H](C)[C@@](C)(O)CC | 35 |
| C=NC(C)C(C)(C)CO | 46 |
| CC1N(C)OCC1(C)C | 155 |